Lowest calculated barriers found (electronic energies, gas phase; reactants and products apart; closed-shell steps only; ±0.8 kcal/mol)

# COC1(C)CNCC(C)=C1F
→ C=O.CC1=C(F)C(C)CNC1: Ea = 48 kcal/mol; reaction energy 10 kcal/mol  (loss of formaldehyde)
→ C=C(C)/C(F)=C(\C)OC.C=N: Ea = 64 kcal/mol; reaction energy 40 kcal/mol  (retro-[4+2] cycloaddition)
→ C=NCC(C)(OC)/C(F)=C/C: Ea = 94 kcal/mol; reaction energy 17 kcal/mol


# CC=C=CNO.FC1=CCOC1
→ C/C=C(\C=N\O)C1(F)CCOC1: Ea = 21 kcal/mol; reaction energy -59 kcal/mol  (addition)
→ C/C=C(/C=N\O)C1(F)CCOC1: Ea = 29 kcal/mol; reaction energy -53 kcal/mol  (addition)


# CP1CCON1[SiH3]
→ CP1C[CH-]O[NH+]1[SiH3]: Ea = 81 kcal/mol; reaction energy 80 kcal/mol  (hydrogen shift)